Easiest computed reactions found for CC=O, by partner (electronic energies, gas phase; relative to separate molecules)

| partner | products | barrier (kcal/mol) | reaction energy (kcal/mol) |
|---|---|---|---|
| nitrone | CC1OCN(C)O1 | 8.5 ± 0.5 | -19.1 ± 0.5 |
| formonitrile oxide | CC1OC=NO1 | 14.4 ± 0.4 | -36.6 ± 0.4 |
| hydrazoic acid | CC(O)N=[N+]=[N-] | 21.0 ± 0.4 | -13.0 ± 0.4 |
| methyl azide | CC1ON=NN1C | 22.4 ± 0.5 | 1.6 ± 0.5 |
| dimethylamine | CC(O)N(C)C | 23.0 ± 0.4 | -14.7 ± 0.4 |
| 1,3-butadiene | CC1CC=CCO1 | 28.4 ± 0.3 | -24.4 ± 0.3 |
| pyrrole | C[C@H]1O[C@@H]2C=C[C@H]1N2 | 29.1 ± 0.6 | 12.3 ± 0.6 |
| performic acid | C[C@H]1OO[C@@H](O)O1 | 29.6 ± 0.3 | -11.5 ± 0.3 |
| 1-methoxybutadiene | CO[C@H]1C=CCO[C@H]1C | 30.4 ± 0.4 | -18.9 ± 0.4 |
| methyl vinyl ether | C=COC(C)OC | 35.6 ± 0.3 | -10.7 ± 0.3 |